Calculated barriers (electronic energies, gas phase; from a machine-learned potential)

reaction, barrier (kJ/mol)
O=C(O)CC/C(=N/[OH2+])c1cccs1 >> O.[OH+]=C1CCC(c2cccs2)=NO1  63 ± 4
O=C(O)CC/C(=N/[OH2+])c1cccs1 >> O.O=C(O)CCC1=NC12C=CC=[S+]2  89 ± 9
O=C(O)CC/C(=N/[OH2+])c1cccs1 >> O=C(O)CC/C(=[NH+]/O)c1cccs1  127 ± 4